Loss of propene: 12 computed examples (electronic energies, gas phase; products apart; closed-shell steps only)

barrier, reaction energy in kJ/mol
- C=C(C)S/C(F)=C(/C)N → C=C(N)C(F)=S.C=CC: 316 ± 3, 66 ± 3
- CCCO/C=C/Cc1ccccc1 → C=CC.O=CCCc1ccccc1: 211 ± 2, 33 ± 2
- CCCCC#CC#N → C=C=CC#N.C=CC: 250 ± 2, 112 ± 2
- C#C/C=C/OCC=C → C#CC=C=O.C=CC: 202 ± 1, 29 ± 1
- C=CCO/C=C\C(F)F → C=CC.O=C=CC(F)F: 200 ± 3, 20 ± 3
- C=CC(C#CF)(N=N)C(C)C → C=CC.C=CC(=C=CF)N=N: 217 ± 3, 35 ± 3
- C/C(N)=C(\C)SC(C)C → C=CC.CC(=S)C(C)N: 213 ± 3, 117 ± 3
- CCCCC(C)(P)OC(C)C → C=CC.CCCCC(C)(O)P: 280 ± 3, 70 ± 3
- CC(C)C(=O)C1(F)CC1 → C=CC.O=CC1(F)CC1: 362 ± 3, 133 ± 3
- CCCO/C=C/SC → C=CC.CSCC=O: 213 ± 2, 35 ± 2
- BN(C(=C)C)C(C)(C)C → B=NC(C)(C)C.C=CC: 326 ± 3, 59 ± 3
- C/C=C\OCc1ccc(C)cc1 → C=CC.Cc1ccc(C=O)cc1: 329 ± 9, 11 ± 2